[3,3] sigmatropic shift, calculated (gas phase, no zero-point energy; closed-shell steps only; machine-learned potential)

(reaction energy; kJ/mol)
C=C=NC(C#CF)CO → N#CCC(F)=C=CCO: -187 ± 3
C=CON1C=CO1 → O=CCC1C=NO1: -240 ± 2
C=CC(OC(=C)C)C(C)C → CC(=O)CC/C=C\C(C)C: -74 ± 2
C/C=C1/OC=C=C(C)S1 → C#C[C@]1(C)SC(=O)[C@H]1C: -136 ± 3
CC#CCNC#N → C=C=C(C)N=C=N: 11 ± 2
CC(=C=O)C(C)CC=N → C=CNC(=O)/C(C)=C/C: -79 ± 3
C=C1OC(F)=NC2C(C)=C12 → C=C=C1[C@H]2N(C(=O)F)[C@@]12C: 82 ± 3
C=C=NC(C)(C)CC=O → C=COC(=C)N=C(C)C: 27 ± 3
C/C=C1/CN=CC(S)S1 → CC1C(=S)CN1/C=C/S: 94 ± 3
C=CCN(C)C(C)=O → C=CCO/C(C)=N/C: 75 ± 2
C#CCN(C)C(C)=O → C=C=CO/C(C)=N\C: 90 ± 2
C#CCN(C)C(=O)CC → C=C=CO/C(CC)=N\C: 92 ± 3
C=C(C)CN(C)C(=O)CCC(=O)O → C=C(C)CO/C(CCC(=O)O)=N/C: 86 ± 4